Isomers by computed energy, kJ/mol (gas phase, no zero-point energy; best shapes found; ±3 kJ/mol)

isomer,energy
N[C@@H]1C[C@](Cl)(CO)[C@H](N)O1,0
N=C[C@@](Cl)(CO)C[C@@H](N)O,43
N[C@@H]1C[C@](Cl)(CO)CNO1,145
N=CCC(Cl)(CO)CNO,216

---

isomer,energy
C=C(C)CC(=O)SN,0
CC1(C)CC(=S)ON1,90
C=C1CSC(ON)C1,154
C=C(C)CC(=S)ON,158
C=C(C)/C=C(\S)ON,219
C=C1CC(S)(ON)C1,240

---

isomer,energy
CC(BOC(C)(C)Cl)/N=C\F,0
C[C@H](Cl)COB[C@H](C)/N=C\F,18
C[C@@H]([BH2-][O+]1C[C@]1(C)Cl)/N=C\F,273

---

isomer,energy
CCC(/C=C/CC=O)OC,0
CCC(/C=C\CC=O)OC,6
CC/C(=C/[C@@H]1C[C@@H]1O)OC,69
CC[C@@H](OC)[C@H]1O[C@H]2C[C@@H]12,139
CC[C@@H](OC)[C@@H](O)C1C=C1,177

---

isomer,energy
CNC(=S)C(C)(Br)CCCl,0
CSC(=N)C(C)(Br)CCCl,25
CSC(=N)C(C)(CCl)CBr,34

---

isomer,energy
CCC#C[C@H]1C[C@H]1B(C)S,0
CCC=C=CCC1=[S+][BH-]1C,107
CBC(=S)CC=C=CCC,110
CB[C@@]1(S)C[C@@H]1C#CCC,133
CCC=C=CCC1=[B-](C)[SH+]1,148